Computed reactions, easiest found (gas phase, no zero-point energy; relative to separate molecules; products apart, ions in contact; machine-learned potential)

From C=P.CN(C)/C=C\Cl

| product | barrier (kJ/mol) | reaction energy (kJ/mol) | kind |
|---|---|---|---|
| C=PC(Cl)CN(C)C | 134 ± 3 | -109 ± 2 | addition |
| C=PC(CCl)N(C)C | 152 ± 2 | -95 ± 2 | addition |
| C=P/C=C\[NH+](C)C.[Cl-] | 167 ± 3 | -81 ± 2 |  |

From C=CN(C)C.C=P

| product | barrier (kJ/mol) | reaction energy (kJ/mol) | kind |
|---|---|---|---|
| C=PCCN(C)C | 119 ± 2 | -95 ± 2 | addition |
| C=PC(C)N(C)C | 142 ± 2 | -87 ± 2 | addition |
| CP/C=C/N(C)C | 202 ± 2 | -135 ± 2 | addition |

From C=P.CC#C/C=C/N(C)C

| product | barrier (kJ/mol) | reaction energy (kJ/mol) | kind |
|---|---|---|---|
| CC1=C=CC(N(C)C)CP1 | 38 ± 3 | -81 ± 3 | [4+2] cycloaddition |
| CC1=C=CC(N(C)C)PC1 | 43 ± 3 | -78 ± 3 | [4+2] cycloaddition |
| C=PC(C=C=CC)N(C)C | 132 ± 9 | -66 ± 3 | addition |
| C=PC(CC#CC)N(C)C | 170 ± 3 | -68 ± 3 | addition |

From C=P.CN(C)/C=C/CC#N

| product | barrier (kJ/mol) | reaction energy (kJ/mol) | kind |
|---|---|---|---|
| CPC(/C=C\C#N)N(C)C | 66 ± 3 | -103 ± 3 | addition |
| CN(C)C(/C=C\C#N)CP | 108 ± 3 | -85 ± 3 | addition |
| C=PC(CCC#N)N(C)C | 134 ± 3 | -86 ± 3 | addition |
| CN(C)/C=C/C=C=NCP | 143 ± 3 | 20 ± 3 | addition |
| C=PC(CC#N)CN(C)C | 146 ± 3 | -85 ± 3 | addition |
| [C-]#[N+]CPC(C=C)N(C)C | 186 ± 3 | 24 ± 3 |  |
| C=P/N=C/C/C=C/N(C)C | 219 ± 3 | -52 ± 3 | addition |

From C=P.CN(C)/C=C/N(C)C

| product | barrier (kJ/mol) | reaction energy (kJ/mol) | kind |
|---|---|---|---|
| CPCN(C)/C=C/N(C)C | 166 ± 9 | -115 ± 3 | addition |
| CN(C)C(C=P)[CH-][NH+](C)C | 230 ± 3 | 130 ± 3 | addition |
| CCPN(C)/C=C/N(C)C | 247 ± 3 | -158 ± 3 |  |

From C=P.CN(C)/C=C/S(C)=O

| product | barrier (kJ/mol) | reaction energy (kJ/mol) | kind |
|---|---|---|---|
| CN(C)C1[CH-][S+](C)OCP1 | 125 ± 3 | 27 ± 3 | [4+2] cycloaddition |
| C=PO[S+](C)[CH-]CN(C)C | 140 ± 3 | -36 ± 3 | addition |

From C=P.CN(C)/C=C/C=O

| product | barrier (kJ/mol) | reaction energy (kJ/mol) | kind |
|---|---|---|---|
| CN(C)C1C=COPC1 | 40 ± 3 | -138 ± 3 | [4+2] cycloaddition |
| CN(C)C1C=COCP1 | 62 ± 3 | -62 ± 3 | [4+2] cycloaddition |
| C=PO/C=C\CN(C)C | 115 ± 3 | -68 ± 3 | addition |
| CN(C)C=C=COCP | 177 ± 3 | 69 ± 3 | addition |
| C=PC(O)/C=C/N(C)C | 184 ± 3 | -29 ± 3 | addition |
| CN(C)[C@@H]1PC[C@H]1C=O | 189 ± 9 | -76 ± 3 | [2+2] cycloaddition |

From C=P.CN(C)/C=C/CC(=O)O

| product | barrier (kJ/mol) | reaction energy (kJ/mol) | kind |
|---|---|---|---|
| CPC(/C=C\C(=O)O)N(C)C | 58 ± 3 | -99 ± 3 | addition |
| CN(C)C(/C=C\C(=O)O)CP | 96 ± 3 | -76 ± 3 | addition |
| C=PC(CC(=O)O)CN(C)C | 118 ± 3 | -95 ± 3 | addition |
| C=POC(O)C/C=C/N(C)C | 187 ± 3 | -46 ± 3 | addition |
| C=PO.CN(C)/C=C/CC=O | 221 ± 4 | 1 ± 3 |  |